Lowest calculated barriers found (gas phase, no zero-point energy; from a machine-learned potential)

C=C(Br)/C=C(\Cl)BC
  C=C(Br)[C@H]1B(C)[C@@H]1Cl   barrier 49.5 ± 0.6 kcal/mol, ΔE = 14.9 ± 0.6 kcal/mol
  C=C(Br)[C@H]1B(C)[C@H]1Cl   barrier 54.9 ± 0.6 kcal/mol, ΔE = 15.4 ± 0.6 kcal/mol

* * *

O=C=CP1OS1
  O=c1cpos1   barrier 17.8 ± 0.4 kcal/mol, ΔE = -20.4 ± 0.4 kcal/mol  ([1,3] shift of a group)
  O=C=CP(=O)=S   barrier 24.2 ± 2.1 kcal/mol, ΔE = -44.5 ± 0.4 kcal/mol  (ring opening)
  O=c1cpso1   barrier 34.9 ± 0.5 kcal/mol, ΔE = -21.3 ± 0.4 kcal/mol  ([1,3] shift of a group)
  O=C=C=POS   barrier 41.5 ± 0.5 kcal/mol, ΔE = 11.6 ± 0.5 kcal/mol